Loss of hydrogen fluoride, calculated (gas phase, electronic energies; products apart; closed-shell steps only; machine-learned potential, ±0.03 eV)

reaction energy, barrier in eV
C[C@H](F)O[C@@H](Cl)CF | C=C(Cl)OC(C)F.F | 0.60 | 3.13
NC(F)(F)n1nccn1 | F.N=C(F)n1nccn1 | 0.67 | 2.23
CC(C)C(N)(CN)C(F)=S | CC(C)C1(CN)NC1=S.F | 1.11 | 2.46
C=C(Cl)C(C(C)C)P(C)F | C=PC(C(=C)Cl)C(C)C.F | 1.84 | 2.99
C=N[C@H]1CC[C@H]1F | C=NC1C=CC1.F | 0.82 | 2.92